Easiest reactions found, calculated (gas phase, electronic energies; relative to separate molecules; ±0.8 kcal/mol)

{"reactant": "C=C(S)CCC.C=C1C=CC1=O", "reactions_kcal_mol": [{"product": "C=C1CC(CC(=S)CCC)C1=O", "barrier": 20.6, "reaction_energy": -29.4, "type": "addition"}, {"product": "CCCC(=S)CCC1C=CC1=O", "barrier": 24.6, "reaction_energy": -26.8, "type": "addition"}, {"product": "CCC[C@@]1(S)CCC2=C[C@H]1C2=O", "barrier": 32.9, "reaction_energy": 2.2, "type": "[4+2] cycloaddition"}, {"product": "CCC[C@@]1(S)CC2=C[C@H](C1)C2=O", "barrier": 33.6, "reaction_energy": 7.0, "type": "[4+2] cycloaddition"}, {"product": "C=C(S)CCCCC1=CC=C1O", "barrier": 84.2, "reaction_energy": 23.7, "type": "addition"}]}